Isomers, calculated energies in kcal/mol (electronic energies, gas phase; best shapes found; ±0.6 kcal/mol)

| isomer | energy |
|---|---|
| C=C1O[C@H](C)S[C@]1(C)[SiH3] | 0.0 |
| C=CO/C(C)=C(\C)S[SiH3] | 3.3 |
| C=C1OCCSC1(C)[SiH3] | 4.4 |
| C=COC(=C)C(C)([SiH3])S | 20.7 |